Isomers by computed energy, kcal/mol (electronic energies, gas phase; best shapes found; machine-learned potential)

CC[C@@H](C(C)=O)[C@H](C)Cl  0.0
CC(=O)CCC(C)CCl  1.5 ± 0.6
CC[C@H](C)[C@H](Cl)C(C)=O  2.8 ± 0.6
CCC(C)/C(Cl)=C(/C)O  13.3 ± 0.6

---

C[SiH2]SC(=O)C(C)(C)Cl  0.0
C[SiH2]SC(C)(C)C(=O)Cl  2.3 ± 0.6
C[SiH2]OC(C)(C)C(=S)Cl  8.8 ± 0.6
C=C(C)C(O)(Cl)S[SiH2]C  19.9 ± 0.6
C[SiH2]SC1(Cl)OC1(C)C  29.1 ± 0.6

---

C=C/C=C(\C)C#CC  0.0
C=C(C#CC)/C=C/C  0.1 ± 0.3
CC#CC1=CC(C)C1  9.7 ± 0.3
C=C=C=C(C)/C=C/C  11.3 ± 0.3

---

CC1=CC(C)(Br)P(O)CC1  0.0
CC#CC(C)(Br)P(O)CC  32.7 ± 0.7
CCP(O)C(C)=C=C(C)Br  32.9 ± 0.7

---

O=C(S)C/C=C/O  0.0
O=CCC(S)C=O  1.5 ± 0.5
O=C[C@H]1S[C@@H]1CO  7.7 ± 0.5
O=CC(S)/C=C/O  11.3 ± 0.5
O/C=C/[C@H]1S[C@H]1O  16.0 ± 0.5
[O-]CC(=[SH+])/C=C/O  58.9 ± 0.5

---

C[C@@H]1C=NC[C@@H]1F  0.0
C[C@@H]1CN=C[C@@H]1F  2.2 ± 0.5
C=N/C=C\C(C)F  18.5 ± 0.5
C=N/C=C(\F)CC  19.7 ± 0.5
C=CC(F)/C=N/C  22.6 ± 0.5
C=CC(F)/C=N\C  26.7 ± 0.5
C=N[C@H]1[C@@H](C)[C@H]1F  34.1 ± 0.5